Loss of methanol, calculated (gas phase, no zero-point energy; products apart; closed-shell steps only; ±0.6 kcal/mol)

(reaction energy; kcal/mol)
COC(O)(CC=O)c1ccc(N)cc1 → CO.Nc1ccc(C(=O)CC=O)cc1: 10
COC(O)(S)CC(C)C → CC(C)CC(=O)S.CO: 2
COC1(N=C=O)CC1 → CO.O=C=NC1=CC1: 44
COC(O)(CP(C)C)OC(F)(F)F → CO.CP(C)/C=C(\O)OC(F)(F)F: 24
COC(O)(Cc1ccccc1)OC(F)(F)F → CO.O=C(Cc1ccccc1)OC(F)(F)F: 6
C#CC(C)(O)OC → C#CC(C)=O.CO: 10
COC(O)(CCC#N)N(C)C → CN(C)/C(O)=C\CC#N.CO: 24
COC(O)(CO)CC#N → CO.N#CCC(=O)CO: 16
COC(O)COC(F)(F)F → CO.O=CCOC(F)(F)F: 17
COC(O)C[N+](=O)[O-] → CO.O=CC[N+](=O)[O-]: 18
COC(O)CCF → CO.O/C=C/CF: 23
CC#CC(O)(CC(=O)O)OC → CC#CC(=O)CC(=O)O.CO: 14
COC(C)(O)CN → C=C(O)CN.CO: 24